Calculated relative energies of isomers, kcal/mol (electronic energies, gas phase; best shapes found; ±0.6 kcal/mol)

isomer,energy
C/C=C(\S)C(C)C#N,0
CCC(=S)C(C)C#N,0
C/C=C1\SC(=N)C1C,7